[1,4] hydrogen shift, calculated (electronic energies, gas phase; closed-shell steps only)

reaction energy in kcal/mol
CC(C)(O)C(C)([OH2+])C#N>>CC(C)(O)C(C)(O)C#[NH+]  -8.1 ± 0.6
CC(=[NH2+])C(N)=O>>CC(=N)C(=[NH2+])O  6.2 ± 0.4
O=C(/C(Cl)=N/NS)C(O)CCl>>O=C([C@H](Cl)/N=[NH+]\[S-])[C@@H](O)CCl  9.8 ± 0.8
CP(C)C(C)([OH2+])C(C)(C)O>>CP(C)C(C)(O)C(C)(C)[OH2+]  -4.6 ± 0.7
[NH2+]=CCOc1ccccc1>>N/C=C\[O+]=C1\C=CC=CC1  19.5 ± 0.7
CC(=[NH2+])C(C)=O>>CC(=N)C(C)=[OH+]  16.6 ± 0.4
CC(C)(O)C(C)([OH2+])C=O>>CC(C)(O)C(C)(O)C=[OH+]  0.4 ± 0.4
CC(C)(O)C(C)([OH2+])F>>CC(C)([OH2+])C(C)(O)F  -6.3 ± 0.6
CO[C]C1=C(P)C1>>CO/C=C1/CC1=P  -48.8 ± 0.5
OC1=C2CCN(O)C12>>[O-]C1=C2CC[NH+](O)C12  9.8 ± 0.6
CC(C)(O)C(C)([OH2+])[SiH3]>>CC(C)([OH2+])C(C)(O)[SiH3]  -0.8 ± 0.6
CSCC(=[NH2+])B(O)O>>C=[S+]CC(N)B(O)O  31.8 ± 0.6
CC(C)(O)C(C)([OH2+])S(C)(=O)=O>>CC(C)(O)C(C)(O)S(C)(=O)=[OH+]  -10.4 ± 0.8
CC(C)(O)C(C)([OH2+])c1ccc(F)cc1>>CC(C)([OH2+])C(C)(O)c1ccc(F)cc1  -0.6 ± 1.0
[NH2+]=CCO>>N=CC[OH2+]  47.7 ± 0.3
C/C=C(\SC)C(=O)CCCF>>C=[S+]/C(CC)=C(/[O-])CCCF  26.0 ± 0.8
CC(=[NH2+])c1ccc(Cl)cc1>>CC(=N)C1=C[CH+]C(Cl)=CC1  50.5 ± 0.7